Calculated reaction path (gas phase, electronic energies; ±2 kJ/mol)

CC(=O)CC(Br)CO → Br.CC(=O)C/C=C/O (loss of hydrogen bromide)

Start (Å)
O -1.13 0.52 3.16
C -0.27 0.83 2.09
C -0.61 0.09 0.81
Br -0.42 -1.84 1.14
C 0.28 0.47 -0.35
C -0.20 -0.13 -1.66
C 0.84 -0.76 -2.54
O -1.37 -0.08 -1.96
H -1.06 -0.43 3.32
H -0.40 1.90 1.89
H 0.78 0.65 2.34
H -1.66 0.21 0.55
H 1.32 0.20 -0.15
H 0.23 1.56 -0.47
H 1.64 -0.05 -2.75
H 1.28 -1.61 -2.01
H 0.39 -1.10 -3.47

Saddle point (Å), 229 kJ/mol above the start
O -1.10 0.58 3.09
C -0.25 0.78 2.03
C -0.72 0.57 0.72
Br 0.18 -2.13 1.11
C 0.09 0.85 -0.47
C -0.27 -0.12 -1.61
C 0.86 -0.79 -2.31
O -1.44 -0.26 -1.90
H -1.26 -0.37 3.16
H 0.49 1.56 2.19
H 0.38 -0.24 1.84
H -1.70 0.12 0.56
H 1.15 0.88 -0.24
H -0.22 1.85 -0.83
H 1.57 -0.04 -2.68
H 1.39 -1.42 -1.59
H 0.49 -1.39 -3.13

Product (Å), 57 kJ/mol from the start
O -1.02 0.74 3.19
C -0.22 0.74 2.10
C -0.62 0.84 0.83
Br -0.70 -2.99 1.89
C 0.34 0.84 -0.32
C 0.17 -0.33 -1.26
C 0.90 -0.25 -2.57
O -0.53 -1.29 -0.99
H -1.94 0.78 2.91
H 0.82 0.64 2.38
H -0.77 -2.13 0.74
H -1.67 0.89 0.59
H 1.37 0.83 0.03
H 0.23 1.75 -0.92
H 0.58 0.64 -3.12
H 1.97 -0.14 -2.38
H 0.72 -1.14 -3.16

Changing bonds at start, saddle and product (Å; atoms numbered as listed): C2-H11 1.09, 1.21, 3.22; C3-Br4 1.97, 2.87, 3.97; Br4-H11 3.02, 2.04, 1.44